Computed reactant, transition state and product (gas phase, electronic energies; from a machine-learned potential, ±2 kJ/mol)

O=C1COC(=C=CNO)N1 → O=C1CO/C(=C\C=N\O)N1 ([1,3] hydrogen shift)

16
reactant, positions in Å
O 3.4 -1.1 -1.6
C 2.5 -0.9 -0.9
C 2.5 -1.1 0.6
O 1.2 -0.8 1.1
C 0.5 -0.4 0.0
C -0.8 0.0 0.1
C -2.1 0.3 0.1
N -2.6 1.6 0.1
O -3.8 1.6 0.8
N 1.3 -0.5 -1.1
H 3.3 -0.5 1.1
H 2.7 -2.2 0.8
H -2.8 -0.5 -0.1
H -2.0 2.2 0.6
H -4.4 2.0 0.2
H 0.9 -0.2 -2.1

16
transition state, 155 kJ/mol above the reactant
O 3.4 -1.0 -1.7
C 2.4 -0.9 -1.0
C 2.1 -1.5 0.3
O 0.8 -1.0 0.7
C 0.4 -0.2 -0.3
C -0.8 0.5 -0.3
C -1.8 0.4 0.7
N -2.6 1.4 0.4
O -3.6 1.8 1.3
N 1.4 -0.1 -1.3
H 2.8 -1.3 1.1
H 2.1 -2.6 0.2
H -1.9 -0.2 1.5
H -1.8 1.7 -0.5
H -4.3 2.1 0.7
H 1.3 0.5 -2.1

16
product, -146 kJ/mol relative to the reactant
O 3.4 -1.1 -1.6
C 2.4 -0.9 -1.0
C 1.9 -1.4 0.4
O 0.7 -0.8 0.6
C 0.3 -0.0 -0.4
C -0.8 0.7 -0.5
C -1.8 0.6 0.6
N -2.8 1.4 0.5
O -3.7 1.1 1.6
N 1.4 -0.0 -1.3
H 2.6 -1.2 1.2
H 1.8 -2.5 0.3
H -1.6 0.0 1.4
H -1.0 1.4 -1.3
H -4.4 1.7 1.4
H 1.4 0.5 -2.2

Changing bonds at start, saddle and product (Å; atoms numbered as listed): N8–H14 1.01, 1.23, 2.60; C6–H14 2.55, 1.61, 1.08


NSC(O)Br → Br.NSC=O (loss of hydrogen bromide)

9
reactant, positions in Å
N 0.3 1.2 -1.4
S -1.1 0.6 -0.7
C -0.6 -0.5 0.6
O 0.2 -1.5 0.0
Br 0.5 0.5 2.0
H 0.8 1.8 -0.8
H 0.8 0.4 -1.8
H -1.4 -0.8 1.1
H 0.6 -2.0 0.8

9
transition state, 84 kJ/mol above the reactant
N 0.1 0.9 -1.8
S -1.2 0.7 -0.7
C -0.6 -0.4 0.4
O 0.5 -1.1 0.2
Br 0.5 0.1 2.8
H 0.9 1.4 -1.3
H 0.4 0.0 -2.2
H -1.3 -0.6 1.2
H 0.8 -1.2 1.2

9
product, -9 kJ/mol relative to the reactant
N -0.1 0.6 -2.3
S -1.3 0.6 -1.1
C -0.5 0.0 0.3
O 0.6 -0.3 0.4
Br 0.8 -1.1 3.6
H 0.6 1.2 -2.0
H 0.3 -0.4 -2.4
H -1.2 -0.0 1.2
H 0.9 -0.8 2.2

Changing bonds at start, saddle and product (Å; atoms numbered as listed): C3–Br5 1.99, 2.73, 3.66; O4–H9 0.96, 1.01, 1.90; Br5–H9 2.78, 2.18, 1.43